Computed barriers and reaction energies (gas phase, no zero-point energy; reactants and products apart; from a machine-learned potential)

reactant: N[C@H:1]1N=C[S:2][C@:3](Cl)(C=O)[O:4]1
product: N/[CH:1]=N/C=[S:2].O=C[C:3](Cl)=[O:4]
bonds: broken C1–O4, S2–C3
barrier: 11.2 ± 0.7 kcal/mol
reaction energy: +6.8 ± 0.7 kcal/mol

reactant: N[C@H:1]1N=[CH:2]S[C@@:3](C=O)([Cl:4])[O:5]1
product: N/[CH:1]=N/[CH:2](S[C:3](C=O)=[O:5])[Cl:4]
bonds: broken C1–O5, C3–Cl4; formed C2–Cl4
barrier: 18.6 ± 0.7 kcal/mol
reaction energy: -8.8 ± 0.7 kcal/mol

reactant: N[C@H:1]1N=[CH:2]S[C@](Cl)([CH:3]=[O:4])O1
product: N[C:1]1=N[C@H:2]2S[C@@](Cl)(O1)[CH2:3][O:4]2
bonds: broken C1–H5; formed C2–O4, C3–H5
barrier: 43.9 ± 0.7 kcal/mol
reaction energy: -13.9 ± 0.7 kcal/mol

reactant: N[C@H:1]1N=[CH:2]S[C@](Cl)([CH:3]=[O:4])O1
product: N[C:1]1=N[C@H:2]2S[C@@](Cl)(O1)[C@H:3]2[OH:4]
bonds: broken C1–H5; formed C2–C3, O4–H5
barrier: 54.6 ± 0.7 kcal/mol
reaction energy: -11.4 ± 0.7 kcal/mol

---

reactant: O[C@H]1C[C@H:1]([SH:2])[NH:3]1
product: OC(C[CH:1]=[S:2])[NH2:3]
bonds: broken C1–N3, S2–H4; formed N3–H4
barrier: 33.8 ± 0.4 kcal/mol
reaction energy: -6.9 ± 0.4 kcal/mol

reactant: S[C@H]1C[C@H:2]([OH:1])[NH:3]1
product: SC(C[CH:2]=[O:1])[NH2:3]
bonds: broken O1–H4, C2–N3; formed N3–H4
barrier: 42.0 ± 0.4 kcal/mol
reaction energy: -12.3 ± 0.4 kcal/mol

reactant: O[C@@H]1N[C@@H:2]([SH:3])[CH2:1]1
product: OC(N[CH:2]=[S:3])[CH3:1]
bonds: broken C1–C2, S3–H4; formed C1–H4
barrier: 73.9 ± 0.4 kcal/mol
reaction energy: -22.4 ± 0.4 kcal/mol

---

reactant: COC[C:1](Cl)=[O:2].c1cc[cH:4]c([OH:3])c1
product: COC[C@@:1](Cl)([OH:2])[C@@H:4]1C=CC=CC1=[O:3]
bonds: broken O3–H5; formed C1–C4, O2–H5
barrier: 26.6 ± 0.9 kcal/mol
reaction energy: +7.5 ± 0.9 kcal/mol

reactant: COC[C:1](Cl)=[O:2].O[c:3]1cc[cH:4]cc1
product: COC[C@:1]1(Cl)[O:2][C@@:3]2(O)C=C[C@@H:4]1C=C2
bonds: formed C1–C4, O2–C3
barrier: 38.6 ± 0.9 kcal/mol
reaction energy: +24.9 ± 0.9 kcal/mol

reactant: COC[C:1](Cl)=[O:2].c1ccc([OH:3])cc1
product: COC[C:1](Cl)([OH:2])[O:3]c1ccccc1
bonds: broken O3–H4; formed C1–O3, O2–H4
barrier: 41.2 ± 0.9 kcal/mol
reaction energy: -2.8 ± 0.9 kcal/mol

reactant: CO[CH2:1]C(Cl)=[O:2].Oc1ccc[cH:3][cH:4]1
product: CO/[CH:1]=C(/Cl)[O:2][CH:3]1C=CC=C(O)[CH2:4]1
bonds: broken C1–H5; formed O2–C3, H5–C4
barrier: 53.6 ± 0.9 kcal/mol
reaction energy: +35.6 ± 0.9 kcal/mol

reactant: CO[CH2:1]C(Cl)=[O:2].O[c:3]1cccc[cH:4]1
product: CO/[CH:1]=C(/Cl)[O:2][C@H:4]1C=CC=C[C@@H:3]1O
bonds: broken C1–H5; formed O2–C4, H5–C3
barrier: 64.2 ± 0.9 kcal/mol
reaction energy: +39.9 ± 0.9 kcal/mol